Calculated reactions, lowest barriers found (gas phase, electronic energies; products apart)

From N/N=C(\Cl)C#CC1CNC1=O

| product | reaction energy (kJ/mol) | barrier (kJ/mol) |
|---|---|---|
| C=[NH+]/C([O-])=C\C#C/C(Cl)=N/N | 97 ± 3 | 213 ± 3 |
| C=CC#C/C(Cl)=N/N.N=C=O | 26 ± 3 | 217 ± 3 |
| NNC(Cl)=C=C=C1CNC1=O | 78 ± 3 | 259 ± 3 |
| N/N=C(\Cl)C#CC1CN=C1O | 67 ± 3 | 270 ± 3 |
| NCC(=C=O)C#C/C(Cl)=N/N | 53 ± 3 | 319 ± 3 |
| N/N=C(\Cl)C#CC1CN1C=O | 89 ± 3 | 396 ± 3 |

---

From C=C(N)[C@@](C)(N)[C@@H](N)S

| product | reaction energy (kJ/mol) | barrier (kJ/mol) |
|---|---|---|
| C=C(N)[C@@](C)(N)[C@@H]([NH3+])[S-] | 64 ± 3 | 131 ± 3 |
| C=C(N)C(C)N.NC=S | 35 ± 3 | 296 ± 3 |

---

From C[C@@]1(OBr)C[C@@]1(C)OCCl

| product | reaction energy (kJ/mol) | barrier (kJ/mol) |
|---|---|---|
| CC(=O)CC(C)(Br)OCCl | -229 ± 3 | 64 ± 9 |
| Br.C=C(CC(C)=O)OCCl | -138 ± 3 | 72 ± 9 |
| C[C@]1([C@](C)(Br)OCCl)CO1 | -125 ± 3 | 179 ± 3 |